Isomers, calculated energies in kcal/mol (electronic energies, gas phase; best shapes found; ±0.7 kcal/mol)

isomer,energy
O=C(COC(F)(F)F)O[O-],0.0
[O-]/C(=C\OC(F)(F)F)OO,6.8
[O-]O/C(O)=C\OC(F)(F)F,40.7

isomer,energy
NCC#CB1CS1,0.0
C=[B-]=C(C#[S+])CN,25.1
NCC1=C2[S+]3C[B-]123,45.5

isomer,energy
CC/C=C(/NC=O)P(C)C,0.0
C/C=C/C(N)(C=O)P(C)C,12.7
C=C/C=C(/C(N)O)P(C)C,17.9
CC(O)/C=C(\C=N)P(C)C,18.2
C/C=C/[C@]1(P(C)C)N[C@@H]1O,30.3

isomer,energy
CC1=CCCC(S)(S)C1C,0.0
C/C=C(\C)[C@]1(C)S[C@]1(C)S,14.5
C/C(S)=C(C)/C(C)=C/CS,18.2
C=C/C(C)=C(/C)C(C)(S)S,27.3